[R]CO with cyclopentadiene (addition): calculated barriers against R (electronic energies, gas phase; relative to separate molecules; lowest routes found)

R = mercapto: C1=CCC=C1.OCS → SCOC1C=CCC1

barrier, kcal/mol
C1=CCC=C1.OC[SiH3] → [SiH3]COC1C=CCC1: 45.8 ± 0.6
C1=CCC=C1.CSCO → CSCOC1C=CCC1: 45.9 ± 0.6
C1=CCC=C1.OCS → SCOC1C=CCC1: 47.0 ± 0.6
C#CCO.C1=CCC=C1 → C#CCOC1C=CCC1: 48.9 ± 0.4
C1=CCC=C1.CC#CCO → CC#CCOC1C=CCC1: 49.9 ± 0.4
C1=CCC=C1.COC(=O)CO → COC(=O)COC1C=CCC1: 50.7 ± 0.5
C1=CCC=C1.OCO → OCOC1C=CCC1: 50.9 ± 0.4
C1=CCC=C1.OCC(F)F → FC(F)COC1C=CCC1: 51.3 ± 0.7